Easiest reactions found, calculated (electronic energies, gas phase; products apart; closed-shell steps only; machine-learned potential, ±3 kJ/mol)

C/C(N)=N/OC(O)ON
* C/C(N)=N/O.NOC=O, barrier 182 kJ/mol; ΔE 19 kJ/mol
* C=C(N)NOC(O)ON, barrier 277 kJ/mol; ΔE 86 kJ/mol  ([1,3] hydrogen shift)